Calculated reactions, lowest barriers found (electronic energies, gas phase; products apart; closed-shell steps only; machine-learned potential)

{
  "reactant": "CCC/C(=N/C)N(C)C",
  "reactions_kcal_mol": [
    {
      "product": "C.C=N/C(CCC)=N/C",
      "barrier": 73,
      "reaction_energy": 9,
      "error": 1,
      "type": "loss of methane"
    }
  ]
}

{
  "reactant": "FC1=C(Br)OCN1",
  "reactions_kcal_mol": [
    {
      "product": "FC1(Br)[C]OCN1",
      "barrier": 34,
      "reaction_energy": 27,
      "error": 1,
      "type": "[1,2] shift of a group"
    },
    {
      "product": "C=NC(F)C(=O)Br",
      "barrier": 73,
      "reaction_energy": -19,
      "error": 2
    }
  ]
}